Calculated barriers for different R in [R]C=CC(C)=O with silane (addition) (gas phase, no zero-point energy; relative to separate molecules; lowest routes found; from a machine-learned potential, ±3 kJ/mol)

R = carboxy: CC(=O)/C=C/C(=O)O.[SiH4] → C/C(O)=C/C([SiH3])C(=O)O

barrier relative to R = H, reaction energy (kJ/mol)
mercapto: -6, -70
isopropyl: -1, -68
H: 0, -87
chloromethyl: 0, -78
carboxy: +1, -100
cyanomethyl: +11, -77
(R = H: 158 kJ/mol)